Calculated reaction path (gas phase, no zero-point energy; ±0.6 kcal/mol)

CON/C(=C\O)C(N)O → CO.N=C(C=O)C(N)O (loss of methanol)

Reactant (Å):
C 1.385 2.243 0.992
O 0.259 1.463 0.621
N 0.759 0.197 0.114
C -0.248 -0.411 -0.684
C -0.742 0.212 -1.759
O -0.421 1.475 -2.125
C -0.723 -1.766 -0.258
N -1.644 -1.672 0.837
O 0.397 -2.570 0.151
H 1.957 1.752 1.781
H 0.984 3.181 1.364
H 2.036 2.416 0.134
H 0.914 -0.384 0.936
H -1.473 -0.255 -2.400
H -0.034 1.900 -1.349
H -1.227 -2.255 -1.094
H -1.758 -2.577 1.273
H -1.307 -1.026 1.539
H 0.985 -2.673 -0.603

Transition state (Å), 19.9 kcal/mol above it:
C 1.285 2.402 0.923
O 0.180 1.568 0.658
N 0.970 0.056 -0.213
C -0.046 -0.574 -0.810
C -0.760 0.226 -1.703
O -0.601 1.498 -1.655
C -0.622 -1.872 -0.298
N -1.664 -1.595 0.646
O 0.394 -2.660 0.329
H 1.854 2.022 1.774
H 0.915 3.400 1.163
H 1.945 2.467 0.056
H 1.263 -0.479 0.608
H -1.522 -0.165 -2.371
H -0.184 1.694 -0.626
H -1.051 -2.437 -1.131
H -1.921 -2.439 1.141
H -1.354 -0.910 1.324
H 1.015 -2.949 -0.346

Product (Å), at -32.6 kcal/mol:
C 0.786 1.921 1.600
O -0.477 1.520 1.097
N 1.459 -0.020 -1.174
C 0.252 -0.408 -1.175
C -0.779 0.395 -1.917
O -0.913 1.588 -1.772
C -0.289 -1.636 -0.459
N -1.431 -1.209 0.276
O 0.734 -2.211 0.349
H 0.915 1.443 2.567
H 0.835 3.003 1.736
H 1.596 1.610 0.938
H 2.004 -0.674 -0.607
H -1.430 -0.166 -2.606
H -0.564 1.868 0.202
H -0.608 -2.371 -1.205
H -1.843 -1.964 0.804
H -1.204 -0.429 0.886
H 1.056 -3.009 -0.073

Changing bonds at start, saddle and product (Å; atoms numbered as listed): O2–N3 1.45, 1.92, 3.36; O6–H15 0.97, 1.13, 2.03; O2–H15 2.04, 1.34, 0.96